Computed activation energies (gas phase, no zero-point energy; relative to separate molecules; machine-learned potential, ±0.9 kcal/mol)

Reactant: C=P.COCOCc1ccco1
Product: COCOC[C@@]12C=C[C@@H](CP1)O2
Barrier: 9 kcal/mol

Reactant: C=P.COCOCc1ccco1
Product: COCO/C=C1/OC=CC1CP
Barrier: 31 kcal/mol

Reactant: C=P.COCOCc1ccco1
Product: COCCPOCc1ccco1
Barrier: 51 kcal/mol

Reactant: C=P.COCOCc1ccco1
Product: COPCCOCc1ccco1
Barrier: 51 kcal/mol

Reactant: C=P.COCOCc1ccco1
Product: CPCOCOCc1ccco1
Barrier: 63 kcal/mol

Reactant: C=P.COCOCc1ccco1
Product: COCOCC1=C=CC(PC)O1
Barrier: 77 kcal/mol


Reactant: C#CCCOCOC.c1c[nH]cn1
Product: COCOCC=C=CC1CNC=N1
Barrier: 42 kcal/mol

Reactant: C#CCCOCOC.c1c[nH]cn1
Product: COCOCC/C=C/C1C=NC=N1
Barrier: 54 kcal/mol

Reactant: C#CCCOCOC.c1c[nH]cn1
Product: C=C(CCOCOC)n1ccnc1
Barrier: 58 kcal/mol

Reactant: C#CCCOCOC.c1c[nH]cn1
Product: COCOCCC#CC1N=CCN1
Barrier: 58 kcal/mol